Computed reactions, easiest found (gas phase, electronic energies; products apart; closed-shell steps only)

Reactant: [BH3-][N+]#C/C=C/CC=C
Product: BN=C=CCCC=C
Reaction energy: -12.5 ± 0.6 kcal/mol
Barrier: 46.2 ± 0.6 kcal/mol

Reactant: [BH3-][N+]#C/C=C/CC=C
Product: C=CC.[BH3-][N+]#CC#C
Reaction energy: 43.4 ± 0.6 kcal/mol
Barrier: 68.0 ± 0.6 kcal/mol

Reactant: C=C(C#CCC)C(C)=O
Product: C=C(O)C(=C)C#CCC
Reaction energy: 10.2 ± 0.4 kcal/mol
Barrier: 69.3 ± 0.4 kcal/mol

Reactant: C=C(C#CCC)C(C)=O
Product: CCC#CC1(C)CC1=O
Reaction energy: 27.0 ± 0.4 kcal/mol
Barrier: 70.6 ± 2.0 kcal/mol

Reactant: C=C(C#CCC)C(C)=O
Product: CCC1=C=C2CC2(C)O1
Reaction energy: 69.4 ± 0.4 kcal/mol
Barrier: 70.9 ± 0.4 kcal/mol

Reactant: C=C(C)C(=S)C(S)OC
Product: C=C(C)[C@@]1(S)S[C@@H]1OC
Reaction energy: -1.4 ± 0.6 kcal/mol
Barrier: 30.8 ± 0.6 kcal/mol

Reactant: C=C(C)C(=S)C(S)OC
Product: C=C(C)C(=S)C=S.CO
Reaction energy: 13.9 ± 0.6 kcal/mol
Barrier: 38.6 ± 0.6 kcal/mol

Reactant: C=C(C)C(=S)C(S)OC
Product: C=C(C)/C(S)=C/S.C=O
Reaction energy: 8.8 ± 0.6 kcal/mol
Barrier: 41.2 ± 0.6 kcal/mol

Reactant: C=C(C)C(=S)C(S)OC
Product: CC(C)=C=S.COC=S
Reaction energy: 10.6 ± 0.6 kcal/mol
Barrier: 49.2 ± 0.7 kcal/mol

Reactant: C=C(C)C(=S)C(S)OC
Product: C=C(C)/C(S)=C(/S)OC
Reaction energy: 0.3 ± 0.6 kcal/mol
Barrier: 58.4 ± 2.1 kcal/mol

Reactant: CC(C)([C@@H](O)CCl)N1C[C@H]1Cl
Product: CC(C)(/N=C\CCl)C(O)CCl
Reaction energy: -10.6 ± 0.8 kcal/mol
Barrier: 56.0 ± 2.1 kcal/mol

Reactant: CC(C)([C@@H](O)CCl)N1C[C@H]1Cl
Product: C/C(Cl)=N/C(C)(C)C(O)CCl
Reaction energy: -22.8 ± 0.8 kcal/mol
Barrier: 63.5 ± 2.1 kcal/mol

Reactant: CC(C)([C@@H](O)CCl)N1C[C@H]1Cl
Product: C=C(O)C(C)(C)N1CC1Cl.Cl
Reaction energy: 14.2 ± 0.8 kcal/mol
Barrier: 68.8 ± 0.8 kcal/mol

Reactant: CC(C)([C@@H](O)CCl)N1C[C@H]1Cl
Product: CC(C)(C(O)CCl)N1C=C1.Cl
Reaction energy: 57.7 ± 0.8 kcal/mol
Barrier: 69.0 ± 0.8 kcal/mol

Reactant: N=C(O)C1=NNC(Cl)CB1
Product: Cl.N=C(O)C1=NN=CCB1
Reaction energy: 26.5 ± 0.7 kcal/mol
Barrier: 32.7 ± 0.8 kcal/mol

Reactant: N=C(O)C1=NNC(Cl)CB1
Product: NC(=O)C1=NNC(Cl)CB1
Reaction energy: -12.9 ± 0.7 kcal/mol
Barrier: 36.0 ± 0.7 kcal/mol

Reactant: N=C(O)C1=NNC(Cl)CB1
Product: N=C(O)C1=N[NH2+]C(Cl)C=[BH-]1
Reaction energy: 32.2 ± 0.7 kcal/mol
Barrier: 50.7 ± 0.7 kcal/mol

Reactant: N=C(O)C1=NNC(Cl)CB1
Product: C=[BH-]/C(=N\[NH+]=C/Cl)C(=N)O
Reaction energy: 55.0 ± 0.7 kcal/mol
Barrier: 70.7 ± 0.7 kcal/mol

Reactant: FC1([SiH3])CC(=S)CO1
Product: F[SiH2]C1CC(=S)CO1
Reaction energy: -43.6 ± 0.6 kcal/mol
Barrier: 24.1 ± 0.6 kcal/mol

Reactant: FC1([SiH3])CC(=S)CO1
Product: F[C@@]1(C[C@@H]2CS2)O[SiH2]1
Reaction energy: -1.7 ± 0.6 kcal/mol
Barrier: 63.2 ± 0.6 kcal/mol

Reactant: FC1([SiH3])CC(=S)CO1
Product: FC1([SiH3])C=C(S)CO1
Reaction energy: 2.8 ± 0.6 kcal/mol
Barrier: 64.2 ± 0.6 kcal/mol

Reactant: FC1([SiH3])CC(=S)CO1
Product: FC1([SiH3])CC(S)=CO1
Reaction energy: 1.9 ± 0.6 kcal/mol
Barrier: 64.9 ± 0.6 kcal/mol

Reactant: FC1([SiH3])CC(=S)CO1
Product: C=C(S)COC(F)=[SiH2]
Reaction energy: 44.4 ± 0.6 kcal/mol
Barrier: 65.7 ± 0.7 kcal/mol

Reactant: FC1([SiH3])CC(=S)CO1
Product: F[C@@]12C[C@@](S)(CO1)[SiH2]2
Reaction energy: 13.0 ± 0.6 kcal/mol
Barrier: 68.1 ± 0.6 kcal/mol